Easiest reactions found, calculated (gas phase, no zero-point energy; products apart; closed-shell steps only; ±0.02 eV)

{
  "reactant": "CN(C)C/C=N/O",
  "reactions_ev": [
    {
      "product": "C=CNO.C=NC",
      "barrier": 2.59,
      "reaction_energy": 1.2
    },
    {
      "product": "CN(C)CC#N.O",
      "barrier": 2.68,
      "reaction_energy": -1.38,
      "type": "loss of water"
    },
    {
      "product": "CN(C)/C=C/NO",
      "barrier": 2.86,
      "reaction_energy": 0.47,
      "type": "[1,3] hydrogen shift"
    },
    {
      "product": "CN(C)CCN=O",
      "barrier": 3.28,
      "reaction_energy": 0.7,
      "type": "[1,3] hydrogen shift"
    }
  ]
}


{
  "reactant": "COC(=O)/C(C)=N\\O",
  "reactions_ev": [
    {
      "product": "CC(=C=O)N=O.CO",
      "barrier": 2.24,
      "reaction_energy": 2.16,
      "type": "loss of methanol"
    },
    {
      "product": "C=C(NO)C(=O)OC",
      "barrier": 3.14,
      "reaction_energy": 0.52,
      "type": "[1,3] hydrogen shift"
    },
    {
      "product": "COC(=O)C(C)N=O",
      "barrier": 3.28,
      "reaction_energy": 0.74,
      "type": "[1,3] hydrogen shift"
    },
    {
      "product": "C=O.CC(=C=O)NO",
      "barrier": 3.44,
      "reaction_energy": 2.31,
      "type": "loss of formaldehyde"
    }
  ]
}